Lowest calculated barriers found (gas phase, electronic energies; products apart; closed-shell steps only; machine-learned potential, ±0.03 eV)

C=N/C(CC)=C(\O)CC

| product | barrier (eV) | reaction energy (eV) |
|---|---|---|
| CCC(=O)/C(CC)=N\C | 1.53 | -0.14 |

C/C=C1\C[C@H](C)N[C@@]1(C)N

| product | barrier (eV) | reaction energy (eV) |
|---|---|---|
| C/C=C1\CC(C)N=C1C.N | 2.46 | 0.13 |

C[C@H](SC(C)(C)Cl)[C@H]1SC1=N

| product | barrier (eV) | reaction energy (eV) |
|---|---|---|
| C[C@H](SC(C)(C)Cl)[C@@H](S)C#N | 2.21 | -0.73 |
| C/C(=C/C(N)=S)SC(C)(C)Cl | 2.35 | -0.79 |
| CC(SC(C)(C)Cl)C(=S)C=N | 2.47 | -0.20 |